Calculated reactions, lowest barriers found (electronic energies, gas phase; reactants and products apart; closed-shell steps only; from a machine-learned potential)

CC1=NCC(=C=S)O1

| product | barrier (kcal/mol) | reaction energy (kcal/mol) |
|---|---|---|
| C=C([O-])C#[S+].CC#N | 54.2 ± 0.6 | 43.2 ± 0.6 |
| CC(=O)N1CC1=C=S | 63.8 ± 2.1 | 24.9 ± 0.6 |
| C=C=NCC(O)=C=S | 67.8 ± 0.6 | 32.1 ± 0.6 |
| Cc1ncc(C=S)o1 | 67.9 ± 0.6 | -25.9 ± 0.6 |
| C=C1NCC(=C=S)O1 | 78.3 ± 0.6 | 17.2 ± 0.6 |

* * *

BN(CC)CC.C1[C@@H]2P[C@H]12

| product | barrier (kcal/mol) | reaction energy (kcal/mol) |
|---|---|---|
| CCN(B[C@@H]1C[C@@H]1P)CC | 30.2 ± 0.7 | -37.3 ± 0.7 |

* * *

N#CCCCC(Br)c1ccc(F)cc1

| product | barrier (kcal/mol) | reaction energy (kcal/mol) |
|---|---|---|
| Br.N#CCC/C=C/c1ccc(F)cc1 | 48.0 ± 1.0 | 18.4 ± 1.0 |
| C=C=N.C=CC(Br)c1ccc(F)cc1 | 74.8 ± 1.0 | 52.0 ± 1.0 |
| FC1=CC[C@@]2(C=C1)N=C=CCC[C@@H]2Br | 82.2 ± 1.1 | 63.2 ± 1.0 |
| N#CCCCC(Br)=C1C=CC(F)C=C1 | 102.0 ± 1.0 | 28.4 ± 1.0 |
| N=C1CCCC1(Br)c1ccc(F)cc1 | 108.5 ± 2.2 | 1.8 ± 1.0 |

* * *

CCC(C)(/C=C(/C)CN)CC

| product | barrier (kcal/mol) | reaction energy (kcal/mol) |
|---|---|---|
| CCC(C)(CC)[C@@H]1[C@@H](C)[C@@H]1N | 71.8 ± 0.8 | 4.5 ± 0.8 |
| C.CCC(C)(C=C=CN)CC | 105.5 ± 2.2 | 25.6 ± 0.8 |

* * *

SN1COCS1

| product | barrier (kcal/mol) | reaction energy (kcal/mol) |
|---|---|---|
| C=[N+]([S-])SCO | 38.6 ± 0.4 | 9.3 ± 0.5 |
| [S-]N1COC[SH+]1 | 46.3 ± 0.4 | 45.1 ± 0.5 |
| S=NCOCS | 50.7 ± 0.5 | 17.3 ± 2.0 |
| [H][H].[S-][N+]1=COCS1 | 53.5 ± 0.4 | 36.8 ± 0.4 |
| COC[N+](=S)[S-] | 58.3 ± 0.5 | 14.0 ± 0.5 |

* * *

BC(C=N)OC#C

| product | barrier (kcal/mol) | reaction energy (kcal/mol) |
|---|---|---|
| B/C=C/NC=C=O | 24.4 ± 0.5 | -44.2 ± 0.5 |
| BC=C=N.C=C=O | 25.5 ± 0.6 | -31.1 ± 0.5 |
| [BH3-]C(C#[NH+])OC#C | 37.6 ± 0.5 | 34.3 ± 0.5 |
| N=CC1BC=CO1 | 45.0 ± 0.5 | -67.3 ± 0.5 |
| B[C@@H]1N[C@H]1C=C=O | 46.5 ± 0.5 | -31.9 ± 0.5 |

* * *

CCC(S)(CN)SO

| product | barrier (kcal/mol) | reaction energy (kcal/mol) |
|---|---|---|
| CCC(S)(CN)[SH]=O | 35.9 ± 0.6 | 11.4 ± 0.6 |
| CCC(O)(CN)SS | 49.3 ± 0.6 | -14.4 ± 0.6 |
| CC/C(S)=C/N.OS | 56.5 ± 0.6 | 22.2 ± 0.6 |
| CCC(=S)SO.CN | 71.5 ± 0.7 | 11.5 ± 0.6 |
| CC.NCC(=S)SO | 73.7 ± 0.6 | 10.4 ± 0.6 |

* * *

O=C(O)CCCCBr

| product | barrier (kcal/mol) | reaction energy (kcal/mol) |
|---|---|---|
| Br.C=CCCC(=O)O | 57.8 ± 0.6 | 21.8 ± 0.6 |
| CC(Br)CCC(=O)O | 65.7 ± 0.6 | -3.0 ± 0.6 |
| CCCCBr.O=C=O | 78.7 ± 0.6 | -4.2 ± 0.6 |
| OC(O)=CCCCBr | 78.8 ± 0.6 | 26.2 ± 0.6 |
| O.O=C=CCCCBr | 79.0 ± 0.6 | 38.1 ± 0.6 |
| OC1(O)CCCC1Br | 83.0 ± 0.6 | 9.2 ± 0.6 |
| OC1(O)CCC1CBr | 86.8 ± 0.6 | 27.8 ± 0.6 |